Lowest calculated barriers found (gas phase, electronic energies; relative to separate molecules; products apart, ions in contact; closed-shell steps only; from a machine-learned potential)

**COCSSCCN**

| product | barrier (kJ/mol) | reaction energy (kJ/mol) |
|---|---|---|
| COC=S.NCCS | 282 ± 9 | 54 ± 2 |
| C=O.CSSCCN | 312 ± 2 | 37 ± 2 |
| C.NCCSSC=O | 369 ± 9 | -24 ± 2 |
| C=N.COCSSC | 445 ± 2 | 92 ± 2 |

**C=CC(=C)F.CNC1CSN1**

| product | barrier (kJ/mol) | reaction energy (kJ/mol) |
|---|---|---|
| C/C(F)=C\CN(C)C1CSN1 | 146 ± 3 | -74 ± 3 |

**C=C(C)CSSCCN**

| product | barrier (kJ/mol) | reaction energy (kJ/mol) |
|---|---|---|
| C=C(C)CSS.C=CN | 261 ± 3 | 85 ± 3 |
| CC1(CCCN)CS1=S | 266 ± 9 | 49 ± 3 |
| C=C(C)CS.NCC=S | 306 ± 3 | 124 ± 3 |
| CC1(C)CSSC1CN | 369 ± 3 | -56 ± 3 |
| C=C(C)SCSCCN | 382 ± 3 | 43 ± 3 |
| C[C@@H]1CSS[C@@H](CN)C1 | 409 ± 3 | -77 ± 3 |
| C=C(C)CSSC.C=N | 451 ± 3 | 98 ± 3 |

**C[Si](C)(C)[CH+]CCO**

| product | barrier (kJ/mol) | reaction energy (kJ/mol) |
|---|---|---|
| CC(C=[OH+])[Si](C)(C)C | 34 ± 2 | -169 ± 2 |
| C[Si](C)(C)C1CC1=[OH+].[H][H] | 175 ± 3 | 86 ± 2 |

**CN(C)CSSCS**

| product | barrier (kJ/mol) | reaction energy (kJ/mol) |
|---|---|---|
| C=S.CN(C)CSS | 220 ± 2 | 118 ± 2 |
| C[N+](C)(C[S-])SCS | 234 ± 9 | 168 ± 2 |
| CN(C)C=S.SCS | 277 ± 9 | 41 ± 2 |
| C1SCSS1.CNC | 278 ± 2 | 27 ± 2 |
| CN(C)CS.S=CS | 301 ± 2 | 90 ± 2 |

**CSCSSCc1cccs1**

| product | barrier (kJ/mol) | reaction energy (kJ/mol) |
|---|---|---|
| CSCS.S=Cc1cccs1 | 291 ± 3 | 103 ± 3 |
| CSC=S.SCc1cccs1 | 309 ± 3 | 91 ± 3 |
| CS[C@@H]1SSC[C@@H]2C=C[C@@H]1S2 | 361 ± 3 | 246 ± 3 |